Easiest reactions found, calculated (electronic energies, gas phase; ±2 kJ/mol)

Reactant: C/C=C(S)/N=C/CN
Product: C/C=C([S-])/[NH+]=C/CN
Barrier: 133 kJ/mol
Reaction energy: 64 kJ/mol